Easiest reactions found, calculated (gas phase, electronic energies; reactants and products apart; closed-shell steps only; machine-learned potential)

# C#CC(=C)C=O.C=NSCC=S

| product | barrier (kcal/mol) | reaction energy (kcal/mol) | kind |
|---|---|---|---|
| C=NSCC1C=C=C(C=O)CS1 | 13.7 ± 0.8 | -25.6 ± 0.8 | [4+2] cycloaddition |
| C#C/C(=C/[O-])CC/N=[S+]/CC=S | 18.1 ± 2.2 | +13.2 ± 2.2 | addition |

---

# CC(F)C1(F)CCC1

| product | barrier (kcal/mol) | reaction energy (kcal/mol) | kind |
|---|---|---|---|
| C=CC1(F)CCC1.F | 63.1 ± 0.6 | +16.8 ± 0.6 | loss of hydrogen fluoride |
| CC(F)C1=CCC1.F | 64.5 ± 0.6 | +20.7 ± 0.6 | loss of hydrogen fluoride |
| CC(F)=C1CCC1.F | 66.3 ± 0.6 | +17.7 ± 0.6 | loss of hydrogen fluoride |
| C=C.C=C(F)C(C)F | 70.0 ± 2.1 | +26.7 ± 0.6 | retro-[2+2] cycloaddition |
| C=CC[C@H](F)[C@@H](C)F | 80.0 ± 2.1 | +0.3 ± 0.6 |  |
| C[C@H](F)[C@@]12C[C@@H]1C2.F | 80.1 ± 0.6 | +36.0 ± 0.6 | loss of hydrogen fluoride |
| CCC/C(F)=C(/C)F | 110.4 ± 0.6 | +0.4 ± 0.6 |  |
| CC/C=C(\F)C(C)F | 130.4 ± 0.7 | -0.6 ± 0.6 |  |